Isomers by computed energy, kcal/mol (electronic energies, gas phase; best shapes found; ±0.6 kcal/mol)

isomer,energy
C=C1C(=C=O)CN1CC,0.0
C=C1/C(=C\[O-])C/[N+]1=C/C,23.9
CCN1CC2=C1CC2=O,32.5

isomer,energy
CS(=O)(=O)CC(=N)N,0.0
C=S(=O)([O-])CC(N)=[NH2+],40.3
C=S(=O)(O)CC(=N)N,43.4
CS(=O)(O)=CC(=N)N,43.6
CS1(=O)(O)CC(=N)N1,55.6
CS1(=O)(O)CC(N)=N1,56.0

isomer,energy
C=NNC(C)(CN)SC,0.0
C/N=N/C(C)(CN)SC,0.4
CS/C(CN)=N/N(C)C,3.8
C/N=[N+](\C)C(C)([S-])CN,27.5

isomer,energy
CC(=S)/C(CC(C)C)=N\O,0.0
CC(=S)[C@@]1(NO)C[C@H](C)C1,17.3
C[C@H](S)[C@@]1(N=O)C[C@H](C)C1,21.8